Calculated reactions (gas phase, no zero-point energy; relative to separate molecules)

{"reactant": "C=C1COCN1.CP1COC1=S", "reactions_kcal_mol": [{"product": "C=C1COCN1P(C)COC=S", "barrier": 51, "error": 1}, {"product": "CP1COCC2(COCN2)C1=S", "barrier": 52, "error": 2}]}

* * *

{"reactant": "C=C1/C(=C(/C)O)COC1(C)Cl", "reactions_kcal_mol": [{"product": "CC(=O)C1=C(C)C(C)(Cl)OC1", "barrier": 23, "error": 1, "type": "[1,5] hydrogen shift"}, {"product": "C=C(Cl)C(=C)/C(CO)=C(/C)O", "barrier": 77, "error": 1}]}